Computed reactant, transition state and product (gas phase, electronic energies; from a machine-learned potential, ±3 kJ/mol)

C=C(C=N)C(CC)(OC)ON → CCC(OC)(ON)C1=CNC1 (ring closure (ring of 4))

Start (Å)
C -1.30 0.37 1.95
C -1.23 -0.12 0.71
C -2.44 -0.66 0.04
N -3.60 -0.41 0.51
C 0.08 -0.09 -0.08
C 0.14 1.22 -0.89
C 1.53 1.75 -1.25
O 1.21 -0.11 0.75
C 1.39 -1.30 1.51
O 0.03 -1.26 -0.88
N 1.15 -1.43 -1.74
H -2.24 0.37 2.47
H -0.42 0.77 2.43
H -2.27 -1.26 -0.84
H -4.31 -0.87 -0.06
H -0.47 1.07 -1.78
H -0.36 1.98 -0.30
H 2.07 1.11 -1.94
H 2.13 1.88 -0.36
H 1.42 2.72 -1.73
H 2.34 -1.18 2.02
H 1.42 -2.18 0.87
H 0.59 -1.43 2.24
H 1.05 -0.73 -2.47
H 1.96 -1.14 -1.19

Saddle point (Å), 192 kJ/mol above the start
C -1.63 0.45 1.65
C -1.19 -0.27 0.50
C -2.38 -0.83 0.10
N -3.33 -0.08 0.71
C 0.13 -0.13 -0.21
C 0.24 1.26 -0.85
C 1.64 1.83 -1.04
O 1.24 -0.28 0.65
C 1.28 -1.51 1.36
O 0.09 -1.20 -1.15
N 1.25 -1.28 -1.97
H -2.02 -0.10 2.49
H -1.28 1.46 1.89
H -2.58 -1.69 -0.52
H -4.14 -0.64 1.02
H -0.30 1.20 -1.80
H -0.32 1.95 -0.23
H 2.26 1.24 -1.72
H 2.16 1.90 -0.09
H 1.57 2.84 -1.46
H 2.16 -1.46 1.99
H 1.37 -2.35 0.67
H 0.40 -1.64 1.98
H 1.20 -0.48 -2.60
H 2.04 -1.11 -1.35

Product (Å), 69 kJ/mol from the start
C -1.91 0.50 1.47
C -1.23 -0.23 0.34
C -2.39 -0.84 0.04
N -3.19 -0.15 1.00
C 0.12 -0.13 -0.29
C 0.34 1.27 -0.88
C 1.77 1.79 -0.94
O 1.15 -0.34 0.65
C 1.08 -1.58 1.34
O 0.11 -1.17 -1.26
N 1.32 -1.27 -2.00
H -1.61 0.18 2.47
H -1.95 1.58 1.41
H -2.74 -1.55 -0.69
H -3.64 -0.73 1.69
H -0.12 1.26 -1.87
H -0.24 1.97 -0.28
H 2.42 1.18 -1.57
H 2.21 1.82 0.05
H 1.77 2.80 -1.35
H 1.92 -1.60 2.02
H 1.14 -2.42 0.65
H 0.15 -1.66 1.91
H 1.34 -0.45 -2.61
H 2.07 -1.14 -1.33

Changing bonds at start, saddle and product (Å; atoms numbered as listed): C1–N4 2.83, 2.02, 1.50